[1,2] hydrogen shift, calculated barrier and reaction energy (electronic energies, gas phase; closed-shell steps only; machine-learned potential)

barrier, reaction energy in eV
CC1=CSNO1>>CC1[C]SNO1  2.48 ± 0.02  1.56 ± 0.02
CC1[SiH2]N1/C=N\O>>CC1[SiH2]N1[C]NO  2.99 ± 0.02  1.50 ± 0.02
CCC[C@H](CC)[C@H]1BO1>>CCCC(CC)C1=[O+][BH2-]1  2.58 ± 0.03  0.75 ± 0.03
C=C1NN1C(=O)CN>>C=C1[N-][NH+]1C(=O)CN  2.11 ± 0.02  0.69 ± 0.02
CC/C(C=N)=N/CF>>CC[C-](C=N)/[NH+]=C/F  3.05 ± 0.03  1.09 ± 0.03
C=C[SiH](C)N=C=S>>C=C[Si-](C)NC#[S+]  3.67 ± 0.02  2.96 ± 0.02
C=CC(Cl)N(CNO)N=C>>C=CC(Cl)N(C[NH2+][O-])N=C  4.77 ± 0.03  0.91 ± 0.03
OC1=NC=C(Cl)SC1>>OC1C=[S+][C-](Cl)C=N1  3.62 ± 0.09  1.72 ± 0.03
C=CCC#CC#CN>>C=C/C=C\C#C[C]N  2.72 ± 0.03  0.40 ± 0.02
CC(C)C1NCC(N)=CN1C>>CC(C)[C@H]1NC[C@@H](N)[C]N1C  3.04 ± 0.03  1.48 ± 0.03